Loss of methane: 5 computed examples (gas phase, no zero-point energy; products apart; closed-shell steps only; from a machine-learned potential, ±0.03 eV)

barrier, reaction energy in eV
C=CSC(C=C)[Si](C)(C)C>>C.C=CSC(C=C)=[Si](C)C  3.53  1.82
CC(O)(F)CC1CCCC1>>C.O=C(F)CC1CCCC1  3.78  0.12
C/N=C(\C)C(C)(C)CC=N>>C.C/N=C1\N=CCC1(C)C  4.19  -0.09
CC1(O)COCN(O)C1>>C.O=C1COCN(O)C1  3.88  0.69
CC(=O)N[C@H]1CCC[C@@H](OS(C)(=O)=O)C1>>C.CS(=O)(=O)O[C@@H]1CCC[C@H](N=C=O)C1  4.00  0.63